CC(C)CN with 8 partners: lowest computed barriers found (gas phase, no zero-point energy; reactants and products apart; closed-shell steps only; machine-learned potential)

| partner | products | barrier (kcal/mol) | reaction energy (kcal/mol) |
|---|---|---|---|
| formonitrile oxide | CC(C)CN/C=N\O | 15.8 ± 0.6 | -33.7 ± 0.6 |
| methylborane | CBC(C)(C)CN.[H][H] | 24.7 ± 0.5 | 3.1 ± 0.5 |
| formic acid | CC(C)CNC(O)O | 33.6 ± 0.6 | -1.9 ± 0.6 |
| cyclopentadiene | CC(C)CNC1CC=CC1 | 47.7 ± 0.7 | -14.0 ± 0.7 |
| nitrone | CN(O)CC(C)(C)CN | 49.1 ± 0.6 | -20.4 ± 0.6 |
| hydroxyborane | CC(C)([BH2-][OH2+])CN | 54.5 ± 0.5 | 14.1 ± 0.5 |
| methylenetrimethylphosphorane | CC(C)CCP(C)(C)(C)N | 81.2 ± 1.0 | -17.7 ± 0.7 |
| methylamine | CC(C)(C)CN.N | 102.2 ± 2.1 | -12.6 ± 0.5 |